Reactions found by calculation (gas phase, electronic energies; relative to separate molecules; machine-learned potential, ±4 kJ/mol)

CC1(C)C(=[NH:2])[NH:1]1.C[C:3]1=[C:4](Br)CP1>>CC1(C)C([NH:2][C@@:3]2(C)PC[C@@H:4]2Br)=[N:1]1
broken N1-H5; formed N2-C3, H5-C4
barrier 168 kJ/mol   reaction energy -105 kJ/mol

Br[C:4]1=C([CH3:3])PC1.CC1(C)N[C:1]1=[NH:2]>>CC1(C)N[C@@H:1]1[NH:2][C@@:4]1(Br)CPC1=[CH2:3]
broken C3-H5; formed C1-H5, N2-C4
barrier 179 kJ/mol   reaction energy -82 kJ/mol